Lowest calculated barriers found (electronic energies, gas phase; products apart; ±0.8 kcal/mol)

# C=CSC(O)(CPCP)ON
- CC=S.NOC(=O)CPCP: barrier 30 kcal/mol; ΔE = -4 kcal/mol
- CC=S.NO/C(O)=C/PCP: barrier 43 kcal/mol; ΔE = 19 kcal/mol
- C=CSC(=O)CPCP.NO: barrier 47 kcal/mol; ΔE = 2 kcal/mol
- C=CS.NOC(=O)CPCP: barrier 50 kcal/mol; ΔE = -1 kcal/mol
- C=CS/C(=C\PCP)ON.O: barrier 75 kcal/mol; ΔE = 20 kcal/mol  (loss of water)
- C[C@H]1NO[C@@](O)(CPCP)S1: barrier 86 kcal/mol; ΔE = -19 kcal/mol